Computed reactions and barriers (gas phase, electronic energies; products apart)

[CH2+]/C(C)=C/[C@H:1]1[CH2:2][C@@H:3]1[CH3:4]>>C=C(C)[CH+]/[CH:1]=[CH:3]/[CH2:2][CH3:4]
broken C1–C2, C3–C4; formed C2–C4
activation energy 166 ± 1 kJ/mol, energy change -24 ± 1 kJ/mol

[CH2+]/C(=C/[C@H:1]1C[C@@H:2]1C)[CH3:3]>>[CH2+]C(/C=[CH:1]/C[CH2:2]C)=[CH2:3]
broken C1–C2, C3–H4; formed C2–H4
activation energy 294 ± 1 kJ/mol, energy change 108 ± 2 kJ/mol

C/[CH:4]=N\[CH2:3][C@:2](Cl)(C=[CH2:1])[C@H](N)F>>C[C@H:4](N=[CH2:3])[CH2:1]/C=[C:2](/Cl)[C@H](N)F
broken C2–C3; formed C1–C4
activation energy 138 ± 3 kJ/mol, energy change 4 ± 3 kJ/mol

C=C[C@@](Cl)(C/N=C\C)[C@H:1]([NH2:2])[F:3]>>C=CC(Cl)(C/N=C\C)[CH:1]=[NH:2].[FH:3]
broken C1–F3, N2–H4; formed F3–H4
activation energy 192 ± 3 kJ/mol, energy change 67 ± 3 kJ/mol

CC(C)(C(=S)[CH:2]=[O:3])[SH:1]>>CC1(C)C(=S)[CH:2]([OH:3])[S:1]1
broken S1–H4; formed S1–C2, O3–H4
activation energy 128 ± 9 kJ/mol, energy change -4 ± 2 kJ/mol

CC(C)([SH:1])[C:2](C=O)=[S:3]>>CC1(C)[S:1][C:2]1(C=O)[SH:3]
broken S1–H4; formed S1–C2, S3–H4
activation energy 145 ± 2 kJ/mol, energy change 3 ± 2 kJ/mol

CC(C)(S)[C:1](=[S:2])[CH:3]=O>>CC(C)(S)[C:1][SH:2].[O+]#[C-:3]
broken C1–C3, C3–H4; formed S2–H4
activation energy 250 ± 2 kJ/mol, energy change 192 ± 2 kJ/mol

CCC1CB(C)C(=[NH:2])[NH:1]C1>>CCC1CB(C)C([NH2:2])=[N:1]C1
broken N1–H3; formed N2–H3
activation energy 188 ± 3 kJ/mol, energy change -3 ± 3 kJ/mol

C[B:3]1CC(C[CH3:1])C[NH:2]C1=N>>C[B-:3]12CC(C[CH2:1]1)C[NH2+:2]C2=N
broken C1–H4; formed C1–B3, N2–H4
activation energy 220 ± 3 kJ/mol, energy change 69 ± 3 kJ/mol

CCC1C[NH:1][C:2](=[NH:3])[B:4](C)C1>>CCC1C[NH2+:1][B-:4](C)([C:2]#[N:3])C1
broken N1–C2, N3–H5; formed N1–B4, N1–H5
activation energy 273 ± 3 kJ/mol, energy change -115 ± 3 kJ/mol

C[CH2:1]C1CNC(=N)[B:2](C)[CH2:3]1>>C[C@@H:1]1[C@H]([CH3:3])CNC(=N)[B:2]1C
broken C1–H4, B2–C3; formed C1–B2, C3–H4
activation energy 334 ± 3 kJ/mol, energy change 8 ± 3 kJ/mol